Easiest reactions found, calculated (gas phase, electronic energies; products apart; closed-shell steps only; from a machine-learned potential)

**C#CC(O)CS**

| product | barrier (kcal/mol) | reaction energy (kcal/mol) | kind |
|---|---|---|---|
| C=C=CO.C=S | 44.0 ± 0.4 | 28.2 ± 0.4 |  |
| OC1C=CSC1 | 58.8 ± 0.4 | -33.6 ± 0.4 |  |
| C=C1SCC1O | 69.2 ± 0.5 | -18.2 ± 0.4 |  |
| OC=C=CCS | 70.9 ± 0.4 | -0.3 ± 0.4 | [1,3] shift of a group |
| C=C1OC1CS | 78.6 ± 0.4 | 3.7 ± 0.4 |  |
| C#CCO.C=S | 107.6 ± 0.4 | 31.2 ± 0.4 |  |

* * *

**C1CC(C2CCC2)C1**

| product | barrier (kcal/mol) | reaction energy (kcal/mol) | kind |
|---|---|---|---|
| C=C.C=CC1CCC1 | 69.7 ± 2.0 | 22.0 ± 0.3 | retro-[2+2] cycloaddition |
| C=CCCC1CCC1 | 77.5 ± 2.0 | -3.4 ± 0.3 |  |
| C=C(CC)C1CCC1 | 77.6 ± 2.0 | -6.4 ± 0.3 |  |
| CC/C=C/C1CCC1 | 77.8 ± 2.0 | -5.6 ± 0.3 |  |